Easiest reactions found, calculated (gas phase, no zero-point energy; ±3 kJ/mol)

Start: CC/C(C(=O)Cl)=C(\C)CN
  CC/C(=C(/O)Cl)C(C)C=N   reaction energy 45 kJ/mol, Ea = 181 kJ/mol
  CCC1=C(Cl)O[C@H](N)[C@@H]1C   reaction energy 9 kJ/mol, Ea = 204 kJ/mol
  C=C(CN)/C(CC)=C(\O)Cl   reaction energy 50 kJ/mol, Ea = 268 kJ/mol